Computed reactant, transition state and product (gas phase, no zero-point energy; from a machine-learned potential, ±3 kJ/mol)

CC[C@]1(C(C)C)O[C@]1(N)S → CCC(O)(C(N)=S)C(C)C

Start (Å)
C 1.24 1.68 1.70
C 1.07 0.19 1.42
C -0.03 -0.07 0.42
C 0.42 0.19 -1.02
C 1.02 -1.07 -1.64
C -0.63 0.83 -1.93
O -1.33 0.47 0.81
C -1.16 -0.95 0.75
N -1.85 -1.72 -0.21
S -1.33 -1.81 2.33
H 2.03 1.85 2.43
H 0.32 2.10 2.08
H 1.51 2.23 0.79
H 0.85 -0.33 2.35
H 2.00 -0.24 1.04
H 1.22 0.93 -0.94
H 1.47 -0.84 -2.61
H 0.27 -1.84 -1.78
H 1.80 -1.48 -1.00
H -0.15 1.19 -2.84
H -1.12 1.67 -1.43
H -1.42 0.14 -2.24
H -2.81 -1.85 0.07
H -1.82 -1.30 -1.13
H -1.31 -0.70 3.07

Saddle point (Å), 91 kJ/mol above the start
C 1.56 1.45 1.70
C 1.11 0.03 1.38
C -0.18 0.03 0.54
C 0.14 0.37 -0.94
C 0.93 -0.69 -1.71
C -1.07 0.85 -1.73
O -1.17 0.84 1.06
C -1.02 -1.21 0.74
N -1.49 -1.95 -0.24
S -1.59 -1.57 2.34
H 2.41 1.43 2.39
H 0.75 2.00 2.17
H 1.87 2.00 0.81
H 0.92 -0.50 2.32
H 1.90 -0.52 0.87
H 0.79 1.24 -0.84
H 1.55 -0.22 -2.47
H 0.29 -1.39 -2.24
H 1.59 -1.27 -1.07
H -0.75 1.23 -2.70
H -1.58 1.64 -1.18
H -1.80 0.06 -1.91
H -2.28 -2.56 -0.09
H -1.14 -1.84 -1.18
H -1.49 -0.19 2.47

Product (Å), -121 kJ/mol from the start
C 2.04 1.06 1.21
C 1.16 -0.18 1.22
C -0.26 0.07 0.67
C -0.26 0.60 -0.79
C 0.61 -0.16 -1.78
C -1.68 0.74 -1.32
O -0.83 1.09 1.46
C -1.07 -1.22 0.81
N -0.57 -2.29 0.19
S -2.49 -1.28 1.66
H 2.97 0.87 1.74
H 1.53 1.89 1.70
H 2.28 1.37 0.19
H 1.03 -0.52 2.25
H 1.66 -0.99 0.68
H 0.16 1.61 -0.68
H 0.67 0.41 -2.71
H 0.18 -1.13 -2.05
H 1.63 -0.31 -1.43
H -1.67 1.28 -2.27
H -2.31 1.29 -0.63
H -2.13 -0.24 -1.50
H -1.06 -3.16 0.27
H 0.31 -2.26 -0.28
H -1.63 0.72 1.86

Bond lengths, start to saddle to product (Å; atoms in order): O7–C8 1.43, 2.08, 2.41; S10–H25 1.34, 1.39, 2.18; O7–H25 2.55, 1.77, 0.97


CC[C@@H]1[C@H]2ON12 → CC/C=N/C=O

Start (Å)
C -0.39 -0.60 -1.66
C -0.77 -0.24 -0.23
C 0.45 -0.19 0.65
C 0.64 0.74 1.76
O 0.30 1.92 1.14
N 1.41 0.98 0.58
H -1.28 -0.63 -2.30
H 0.09 -1.58 -1.71
H 0.30 0.13 -2.08
H -1.26 0.73 -0.20
H -1.45 -0.98 0.18
H 1.04 -1.10 0.71
H 1.01 0.68 2.78

Saddle point (Å), 40 kJ/mol above the start
C -0.33 -0.66 -1.65
C -0.74 -0.25 -0.24
C 0.45 -0.15 0.66
C 0.73 0.87 1.76
O 0.20 2.03 1.53
N 1.43 0.86 0.47
H -1.20 -0.70 -2.31
H 0.14 -1.64 -1.66
H 0.37 0.06 -2.06
H -1.23 0.72 -0.25
H -1.44 -0.97 0.18
H 0.92 -1.07 1.03
H 1.21 0.59 2.69

Product (Å), -316 kJ/mol from the start
C -0.04 -1.34 -1.49
C -0.81 -0.27 -0.71
C -0.07 0.16 0.51
C 0.94 1.66 1.90
O 0.47 1.43 2.99
N 0.31 1.36 0.68
H -0.63 -1.70 -2.33
H 0.20 -2.19 -0.85
H 0.89 -0.94 -1.87
H -1.01 0.60 -1.33
H -1.77 -0.68 -0.38
H 0.15 -0.60 1.26
H 1.89 2.20 1.77

Changing bonds at start, saddle and product (Å; atoms numbered as listed): C3–C4 1.47, 1.53, 2.28; O5–N6 1.56, 2.00, 2.31


CC(=N)[C@@]1(Br)OC[C@]1(S)Cl → C[C@]1(N)S[C@]2(Cl)CO[C@]12Br

Start (Å)
C -0.15 -2.01 -1.05
C -0.60 -1.01 -0.03
N -1.77 -0.88 0.46
C 0.45 -0.07 0.47
Br 1.27 -0.98 2.03
O 1.45 0.25 -0.47
C 1.56 1.60 0.04
C 0.19 1.45 0.72
S -1.06 2.14 -0.37
Cl 0.04 2.04 2.37
H 0.18 -1.48 -1.95
H 0.70 -2.57 -0.67
H -0.96 -2.69 -1.30
H -2.40 -1.58 0.07
H 2.37 1.68 0.76
H 1.65 2.33 -0.76
H -2.08 1.44 0.16

Saddle point (Å), 75 kJ/mol above the start
C 0.66 1.95 0.53
C 0.20 0.59 0.84
N 0.46 0.02 1.97
C -0.67 -0.13 -0.14
Br -2.50 0.13 0.62
O -0.60 0.38 -1.43
C -0.51 -0.97 -2.00
C -0.22 -1.55 -0.60
S 1.49 -1.77 -0.22
Cl -1.31 -2.90 -0.16
H -0.19 2.57 0.23
H 1.33 1.88 -0.33
H 1.18 2.41 1.37
H 1.08 0.45 2.63
H -1.47 -1.26 -2.42
H 0.31 -1.04 -2.70
H 0.31 -0.98 2.05

Product (Å), -13 kJ/mol from the start
C 1.00 1.67 0.40
C 0.37 0.34 0.75
N 0.07 0.27 2.13
C -0.81 -0.09 -0.16
Br -2.58 0.12 0.57
O -0.72 0.41 -1.48
C -0.55 -0.92 -2.04
C -0.32 -1.47 -0.63
S 1.33 -1.16 0.04
Cl -1.08 -2.98 -0.21
H 0.31 2.47 0.67
H 1.22 1.73 -0.66
H 1.92 1.79 0.96
H 0.89 0.47 2.69
H -1.48 -1.27 -2.49
H 0.29 -0.97 -2.73
H -0.30 -0.62 2.41

Changing bonds at start, saddle and product (Å; atoms numbered as listed): S9–H17 1.34, 2.68, 2.93; C2–S9 3.20, 2.89, 1.91; N3–H17 2.36, 1.02, 1.01